Loss of methanethiol, calculated barrier and reaction energy (electronic energies, gas phase; products apart; closed-shell steps only; from a machine-learned potential, ±0.6 kcal/mol)

(barrier, reaction energy; kcal/mol)
- CCNC(C)=C=CSC → C#C/C(C)=N/CC.CS: 44, 23
- CNC=C=CSC → C#C/C=N/C.CS: 49, 23
- C/C=C/CC(C)(N)SC → C=C(N)C/C=C/C.CS: 50, 20
- COC(C)(NO)SC → C=C(NO)OC.CS: 52, 22
- CSC1(C#N)CCN1 → CS.N#CC1=NCC1: 53, 20
- CSSCC(F)=C=CBr → CS.FC(=C=CBr)C=S: 66, 29
- CSCC#CCC(C)N → C=C=C=CC(C)N.CS: 70, 32